Calculated reaction energies (gas phase, electronic energies; relative to separate molecules; from a machine-learned potential, ±0.6 kcal/mol)

reaction, reaction energy (kcal/mol)
C=CC/C=C/O.CS>>CSC(C)C/C=C/O,-25
C=CC/C=C/O.CS>>CSCCC/C=C/O,-22
C=CC/C=C/O.CS>>C=CCC(CO)SC,-21